Lowest calculated barriers found (gas phase, no zero-point energy; reactants and products apart; closed-shell steps only)

Start: C=NC1=NCSC1=C
- C1CC2=[S+]C[N-]C2=N1: Ea = 39.7 ± 0.6 kcal/mol, energy change 23.2 ± 2.1 kcal/mol  (ring closure (ring of 5))
- [CH]/N=C1/NCSC1=C: Ea = 54.1 ± 0.6 kcal/mol, energy change 41.0 ± 0.6 kcal/mol  ([1,4] hydrogen shift)
- C#CSCN=C=NC: Ea = 67.8 ± 0.6 kcal/mol, energy change 39.1 ± 0.6 kcal/mol
- C=Nc1ncsc1C: Ea = 78.0 ± 0.6 kcal/mol, energy change -17.7 ± 0.6 kcal/mol  ([1,5] hydrogen shift)
- C=C1SC=N/C1=N\C: Ea = 83.4 ± 0.6 kcal/mol, energy change -6.0 ± 0.6 kcal/mol  ([1,5] hydrogen shift)

Start: CCCC(C=O)OC
- C=O.CCC/C=C/O: Ea = 58.5 ± 0.3 kcal/mol, energy change 17.5 ± 0.3 kcal/mol  (loss of formaldehyde)
- CCC/C(=C\O)OC: Ea = 73.5 ± 0.3 kcal/mol, energy change 6.9 ± 0.3 kcal/mol  ([1,3] hydrogen shift)
- CCC.COC=C=O: Ea = 78.3 ± 0.3 kcal/mol, energy change 34.2 ± 0.3 kcal/mol
- C.CCCC(=O)C=O: Ea = 87.8 ± 2.0 kcal/mol, energy change -2.7 ± 0.3 kcal/mol  (loss of methane)

Start: C[C@]1(Cl)C[Si@@H]2N[C@@H]2O1
- CC1(Cl)C[SiH-][NH+]=CO1: Ea = 32.7 ± 2.1 kcal/mol, energy change -1.3 ± 0.6 kcal/mol  (ring opening)

Start: C=NC(CC)CP
- C=P.CC/C=N/C: Ea = 44.4 ± 0.5 kcal/mol, energy change 22.5 ± 0.5 kcal/mol
- CCC1CPCN1: Ea = 47.0 ± 0.5 kcal/mol, energy change -17.1 ± 0.5 kcal/mol
- C/N=C/CP.C=C: Ea = 56.5 ± 0.5 kcal/mol, energy change 23.2 ± 0.5 kcal/mol  (loss of ethylene)
- CCC1C=[PH2]CN1: Ea = 59.7 ± 0.5 kcal/mol, energy change 28.6 ± 0.5 kcal/mol

Start: COCS/C(O)=C/N
- COCS.NC=C=O: Ea = 54.0 ± 0.6 kcal/mol, energy change 26.3 ± 0.6 kcal/mol
- COCC(N)C(O)=S: Ea = 57.4 ± 2.1 kcal/mol, energy change -11.0 ± 0.6 kcal/mol  ([1,3] shift of a group)
- C=O.CC(N)C(O)=S: Ea = 69.5 ± 0.7 kcal/mol, energy change -3.6 ± 0.6 kcal/mol  (loss of formaldehyde)
- COCSC(=O)C=N.[H][H]: Ea = 70.0 ± 2.1 kcal/mol, energy change 22.1 ± 0.6 kcal/mol  (loss of hydrogen)
- C=O.CS/C(O)=C/N: Ea = 79.6 ± 0.6 kcal/mol, energy change 10.0 ± 0.6 kcal/mol  (loss of formaldehyde)

Start: CC(=N)C(C)Cl.N=CS/N=C/F
- C[C@H](Cl)[C@@](C)(N)/N=C/S/N=C/F: Ea = 44.7 ± 0.8 kcal/mol, energy change -15.8 ± 0.8 kcal/mol  (addition)